Easiest reactions found, calculated (gas phase, no zero-point energy; reactants and products apart; closed-shell steps only; ±0.8 kcal/mol)

{"reactant": "CC/C(C)=N/C(C)=C(/C)SN", "reactions_kcal_mol": [{"product": "C=C(/N=C(\\C)CC)C(C)=S.N", "barrier": 64, "reaction_energy": 9, "type": "loss of ammonia"}]}

---

{"reactant": "C=C1CP2NC12.NCOCCS", "reactions_kcal_mol": [{"product": "C[C@@]1(NCOCCS)CP2N[C@@H]21", "barrier": 55, "reaction_energy": -22, "type": "addition"}]}